Computed activation energies (gas phase, electronic energies; relative to separate molecules; closed-shell steps only; machine-learned potential)

Start: C=C(C)/C(=C/Cl)CS

| product | barrier (kJ/mol) | kind |
|---|---|---|
| C=S.CC(C)=C=CCl | 231 ± 2 |  |
| C=C(C)C1(CCl)CS1 | 231 ± 2 |  |
| CC1CSC/C1=C\Cl | 262 ± 9 |  |
| CC1=C(CCl)CSC1 | 329 ± 3 |  |

Start: CN.FC(F)(F)OC1CO1

| product | barrier (kJ/mol) | kind |
|---|---|---|
| CNC(CO)OC(F)(F)F | 195 ± 3 |  |
| C=N.CC(O)OC(F)(F)F | 218 ± 3 |  |
| CC(OCN)OC(F)(F)F | 248 ± 3 |  |

Start: O=CC1CO1.O=P(O)(O)O

| product | barrier (kJ/mol) | kind |
|---|---|---|
| O=P(O)(O)O[C@@H](O)[C@H]1CO1 | 19 ± 3 | addition |
| O=CC(CO)OP(=O)(O)O | 150 ± 3 |  |

Start: CCCN(C)C(C)(F)CC

| product | barrier (kJ/mol) | kind |
|---|---|---|
| C[CH-]C(C)(F)[NH+](C)CCC | 308 ± 3 | [1,3] hydrogen shift |
| C=CC.CCC(C)(F)NC | 316 ± 3 | loss of propene |